Computed reactions, easiest found (gas phase, no zero-point energy; products apart; closed-shell steps only)

{
 "reactant": "CCCC(S)(CC)CC",
 "reactions_kcal_mol": [
  {
   "product": "CCC=C(CC)CC.S",
   "barrier": 61,
   "reaction_energy": 19,
   "error": 1,
   "type": "loss of hydrogen sulfide"
  },
  {
   "product": "C/C=C(/CC)CCC.S",
   "barrier": 62,
   "reaction_energy": 19,
   "error": 1,
   "type": "loss of hydrogen sulfide"
  },
  {
   "product": "CCC.CCC(=S)CC",
   "barrier": 74,
   "reaction_energy": 17,
   "error": 1
  },
  {
   "product": "CC.CCCC(=S)CC",
   "barrier": 75,
   "reaction_energy": 16,
   "error": 1,
   "type": "loss of ethane"
  },
  {
   "product": "CC.CC/C=C(/S)CC",
   "barrier": 117,
   "reaction_energy": 20,
   "error": 1,
   "type": "loss of ethane"
  }
 ]
}

* * *

{
 "reactant": "CCC(=O)OC#COC=C=O",
 "reactions_kcal_mol": [
  {
   "product": "C#COC(=C=O)OC(=O)CC",
   "barrier": 31,
   "reaction_energy": -7,
   "error": 1,
   "type": "[3,3] sigmatropic shift"
  },
  {
   "product": "C[C@@H]1C(=O)O[C][C@@H]1OC=C=O",
   "barrier": 57,
   "reaction_energy": -4,
   "error": 1
  }
 ]
}

* * *

{
 "reactant": "CS(=O)(=O)c1ccc([SiH3])cc1",
 "reactions_kcal_mol": [
  {
   "product": "C=S(=O)(O)c1ccc([SiH3])cc1",
   "barrier": 64,
   "reaction_energy": 48,
   "error": 1,
   "type": "[1,3] hydrogen shift"
  }
 ]
}

* * *

{
 "reactant": "Oc1ccc(S)cc1",
 "reactions_kcal_mol": [
  {
   "product": "OC1=C[C@@H]2S[C@@H]2C=C1",
   "barrier": 57,
   "reaction_energy": 26,
   "error": 2
  },
  {
   "product": "OC1=CCC(=S)C=C1",
   "barrier": 66,
   "reaction_energy": 23,
   "error": 1,
   "type": "hydrogen shift"
  },
  {
   "product": "O=C1C=CC(S)=CC1",
   "barrier": 73,
   "reaction_energy": 18,
   "error": 1,
   "type": "[1,3] hydrogen shift"
  },
  {
   "product": "[OH+]=C1C=CC([S-])=CC1",
   "barrier": 104,
   "reaction_energy": 55,
   "error": 2,
   "type": "[1,4] hydrogen shift"
  }
 ]
}

* * *

{
 "reactant": "CCC(=C=C(C)Cl)CS",
 "reactions_kcal_mol": [
  {
   "product": "C=S.CCC#CC(C)Cl",
   "barrier": 44,
   "reaction_energy": 30,
   "error": 1
  },
  {
   "product": "CC#C/C(=C\\C)CS.Cl",
   "barrier": 48,
   "reaction_energy": 14,
   "error": 1,
   "type": "loss of hydrogen chloride"
  },
  {
   "product": "CC#C/C(=C/C)CS.Cl",
   "barrier": 49,
   "reaction_energy": 15,
   "error": 1,
   "type": "loss of hydrogen chloride"
  },
  {
   "product": "C=C=C=C(CC)CS.Cl",
   "barrier": 59,
   "reaction_energy": 28,
   "error": 1,
   "type": "loss of hydrogen chloride"
  },
  {
   "product": "C=C.CC(Cl)C#CCS",
   "barrier": 61,
   "reaction_energy": 32,
   "error": 1,
   "type": "loss of ethylene"
  },
  {
   "product": "CCC1=C(C(C)Cl)SC1",
   "barrier": 67,
   "reaction_energy": -14,
   "error": 1
  },
  {
   "product": "CCC1CSC(C)=C1Cl",
   "barrier": 70,
   "reaction_energy": -32,
   "error": 1
  },
  {
   "product": "CCC1=CC(C)(Cl)SC1",
   "barrier": 71,
   "reaction_energy": -32,
   "error": 1
  },
  {
   "product": "C=S.CCC=C=C(C)Cl",
   "barrier": 83,
   "reaction_energy": 29,
   "error": 1
  }
 ]
}

* * *

{
 "reactant": "C=N[C@@H]([C@H](N)O)N(C)N",
 "reactions_kcal_mol": [
  {
   "product": "C/N=C/C(N)O.C=NN",
   "barrier": 47,
   "reaction_energy": 11,
   "error": 1
  },
  {
   "product": "C=NC(C=N)N(C)N.O",
   "barrier": 59,
   "reaction_energy": 17,
   "error": 1,
   "type": "loss of water"
  },
  {
   "product": "C=N/C(=C/O)N(C)N.N",
   "barrier": 64,
   "reaction_energy": 18,
   "error": 1,
   "type": "loss of ammonia"
  },
  {
   "product": "C=NCN(C)N.NC=O",
   "barrier": 71,
   "reaction_energy": 6,
   "error": 1
  }
 ]
}

* * *

{
 "reactant": "CC/C(C)=N/N=C=O",
 "reactions_kcal_mol": [
  {
   "product": "CCC1(C)N=NC1=O",
   "barrier": 54,
   "reaction_energy": 20,
   "error": 1,
   "type": "ring closure (ring of 4)"
  },
  {
   "product": "C=C(CC)/N=N\\C=O",
   "barrier": 57,
   "reaction_energy": 33,
   "error": 1,
   "type": "[1,5] hydrogen shift"
  },
  {
   "product": "C/C=C(\\C)NN=C=O",
   "barrier": 68,
   "reaction_energy": 14,
   "error": 1,
   "type": "[1,3] hydrogen shift"
  },
  {
   "product": "CC/N=C(\\C)N=C=O",
   "barrier": 77,
   "reaction_energy": -20,
   "error": 1
  },
  {
   "product": "CC1(/N=N\\C=O)CC1",
   "barrier": 87,
   "reaction_energy": 40,
   "error": 1
  }
 ]
}

* * *

{
 "reactant": "C[C@@]1(F)S[C@@H](N)[C@@H]1Cl",
 "reactions_kcal_mol": [
  {
   "product": "C[C@@](F)(S)[C@@H](Cl)C=N",
   "barrier": 34,
   "reaction_energy": 6,
   "error": 1
  },
  {
   "product": "CC(F)(S)/C(Cl)=C/N",
   "barrier": 50,
   "reaction_energy": 4,
   "error": 1
  },
  {
   "product": "C=C1S[C@@H](N)[C@@H]1Cl.F",
   "barrier": 57,
   "reaction_energy": 16,
   "error": 1,
   "type": "loss of hydrogen fluoride"
  },
  {
   "product": "C/C(F)=C/Cl.NC=S",
   "barrier": 59,
   "reaction_energy": 18,
   "error": 1,
   "type": "retro-[2+2] cycloaddition"
  }
 ]
}

* * *

{
 "reactant": "FC1(Cl)CC(Cl)=C1C=C=S",
 "reactions_kcal_mol": [
  {
   "product": "C=C(Cl)/C(C=C=S)=C(/F)Cl",
   "barrier": 42,
   "reaction_energy": 3,
   "error": 1,
   "type": "ring opening"
  },
  {
   "product": "F[C@@]1(Cl)C=C(Cl)[C@]12C=C2S",
   "barrier": 61,
   "reaction_energy": 32,
   "error": 1
  },
  {
   "product": "Cl.FC1=CC(Cl)=C1C=C=S",
   "barrier": 68,
   "reaction_energy": 57,
   "error": 1,
   "type": "loss of hydrogen chloride"
  },
  {
   "product": "F.S=C=CC1=C(Cl)C=C1Cl",
   "barrier": 76,
   "reaction_energy": 49,
   "error": 1,
   "type": "loss of hydrogen fluoride"
  },
  {
   "product": "FC1(Cl)CC(Cl)=C=CC1=S",
   "barrier": 80,
   "reaction_energy": 18,
   "error": 1,
   "type": "[1,3] shift of a group"
  },
  {
   "product": "FC1(Cl)C=C(Cl)/C1=C\\C=S",
   "barrier": 89,
   "reaction_energy": 3,
   "error": 1,
   "type": "[1,5] hydrogen shift"
  }
 ]
}

* * *

{
 "reactant": "C[C@@H]1C(C)(C)[C@]1(N)C=S",
 "reactions_kcal_mol": [
  {
   "product": "CC(C)C(C)C(N)=C=S",
   "barrier": 36,
   "reaction_energy": 1,
   "error": 1
  },
  {
   "product": "C[C-]1C(C)(C)C1([NH3+])C=S",
   "barrier": 65,
   "reaction_energy": 57,
   "error": 1,
   "type": "[1,3] hydrogen shift"
  }
 ]
}

* * *

{
 "reactant": "CCC(=O)C(C)C(C)C",
 "reactions_kcal_mol": [
  {
   "product": "C/C=C(\\O)CC.C=CC",
   "barrier": 63,
   "reaction_energy": 35,
   "error": 1,
   "type": "loss of propene"
  },
  {
   "product": "CC/C(O)=C(\\C)C(C)C",
   "barrier": 73,
   "reaction_energy": 13,
   "error": 1,
   "type": "[1,3] hydrogen shift"
  },
  {
   "product": "C/C=C(\\O)C(C)C(C)C",
   "barrier": 73,
   "reaction_energy": 11,
   "error": 1,
   "type": "[1,3] hydrogen shift"
  },
  {
   "product": "CCC(C(C)=O)C(C)C",
   "barrier": 83,
   "reaction_energy": 1,
   "error": 2
  }
 ]
}

* * *

{
 "reactant": "c1cc(C2CO2)ccc1C1CC1",
 "reactions_kcal_mol": [
  {
   "product": "O=CCc1ccc(C2CC2)cc1",
   "barrier": 51,
   "reaction_energy": -21,
   "error": 2
  },
  {
   "product": "C/C=C/c1ccc(C2CO2)cc1",
   "barrier": 63,
   "reaction_energy": -9,
   "error": 2
  },
  {
   "product": "CC(=O)c1ccc(C2CC2)cc1",
   "barrier": 66,
   "reaction_energy": -30,
   "error": 2
  },
  {
   "product": "O=C/C=C1/C=CC(C2CC2)=CC1",
   "barrier": 81,
   "reaction_energy": 4,
   "error": 2
  }
 ]
}